Ring opening, calculated (electronic energies, gas phase; closed-shell steps only; from a machine-learned potential)

(barrier; kJ/mol)
O=C1[C@@H]2C(Cl)=N[C@H]12>>O=C1C=NC(Cl)=C1  44 ± 9
CSC1C=CS1>>CS/C=C/C=S  71 ± 2
NC1=C(CBr)C=C=C1CF>>N[C]/C(=C\C#CCF)CBr  122 ± 9
ClC1=CCCC12SS2>>S=S=C1CCC=C1Cl  127 ± 9
CC1(ON)C=NC1>>C=N/C=C(\C)ON  139 ± 2
CCOC1=C(C)NC(C)N1>>C/C=[NH+]/[C-](OCC)C(C)=N  162 ± 3
CC1C=NO1>>C/C=C\N=O  168 ± 2
C=C1N[C@@]1(C)[C@@H](C)C(O)O>>C=[C-]/[NH+]=C(/C)C(C)C(O)O  218 ± 3